Calculated barriers (electronic energies, gas phase; relative to separate molecules; from a machine-learned potential)

**N=C(N)N(S)C(=N)OPC=S**

| product | barrier (kJ/mol) | kind |
|---|---|---|
| N=C(O/P=C/[S-])[N+](S)=C(N)N | 113 ± 3 | [1,6] hydrogen shift |
| N=C(N)N(S)C(=N)O/P=C/S | 162 ± 3 | [1,3] hydrogen shift |
| N#CN.N/C(=N\S)OPC=S | 195 ± 3 |  |

**C=C(Cl)CCl.O=C1N[SiH2]1**

| product | barrier (kJ/mol) | kind |
|---|---|---|
| C=C(Cl)CC(=O)N[SiH2]Cl | 146 ± 9 |  |
| ClCC(Cl)COC1=N[SiH2]1 | 191 ± 3 | addition |
| O=C1[SiH2]N1CC(Cl)CCl | 291 ± 3 | addition |

**CCCNS.O=CCN=O**

| product | barrier (kJ/mol) | kind |
|---|---|---|
| CCCN(S)C(O)CN=O | 111 ± 3 | addition |

**COC(Cl)/N=C\Br**

| product | barrier (kJ/mol) | kind |
|---|---|---|
| Br.[C-]#[N+]C(Cl)OC | 167 ± 3 | loss of hydrogen bromide |

**C[C@@H]1C=C[C@H]1C#N**

| product | barrier (kJ/mol) | kind |
|---|---|---|
| C/C=C/C=C/C#N | 126 ± 2 | ring opening |
| C/C=C\C=C/C#N | 164 ± 2 | ring opening |

**FC(S)C1CC1.PC#CCCl**

| product | barrier (kJ/mol) | kind |
|---|---|---|
| FC(S/C(=C/P)CCl)C1CC1 | 202 ± 3 | addition |
| F[C@@H](S)[C@H]1C[C@H]1/C=C(/P)CCl | 351 ± 9 |  |

**O/N=C1/C/C(=N\S)C=NP1O**

| product | barrier (kJ/mol) | kind |
|---|---|---|
| N#CCC(/C=N/P=O)=N\S.O | 121 ± 3 | loss of water |
| O/N=C1/CC(N[S-])=CN=P1=[OH+] | 201 ± 3 | [1,2] hydrogen shift |
| O.O=NC1=PN=C/C(=N/S)C1 | 212 ± 3 | loss of water |
| O=NC1C/C(=N\S)C=NP1O | 291 ± 3 | [1,3] hydrogen shift |

**CC[C@@](C)(O)O[C@@H](O)NC**

| product | barrier (kJ/mol) | kind |
|---|---|---|
| CCC(C)=O.CNC(O)O | 195 ± 3 |  |

**C/C=C(/C)N1NN1C.FC1(Cl)C=N1**

| product | barrier (kJ/mol) | kind |
|---|---|---|
| C=C[C@@](C)([C@@H]1N[C@]1(F)Cl)N1NN1C | 100 ± 4 | addition |
| C=C([C@@H](C)N1C[C@@]1(F)Cl)N1NN1C | 122 ± 4 | addition |

**C=C(F)C12[CH-][S+]1O2.CC(=S)CN**

| product | barrier (kJ/mol) | kind |
|---|---|---|
| CC1(CN)C[C-](F)C23O[S+]2C3S1 | 61 ± 4 | [4+2] cycloaddition |
| C/C(=C/N)SCC(F)C12[CH-][S+]1O2 | 124 ± 4 | addition |
| C=C(CN)S[C@@H]1SO[C@H]1C(=C)F | 126 ± 4 |  |
| C=C(CN)SC(C)(F)C12[CH-][S+]1O2 | 133 ± 4 | addition |
| C=C(CN)SCC(F)C12[CH-][S+]1O2 | 133 ± 4 | addition |
| CC(=S)CNC/C(F)=C1\CSO1 | 182 ± 4 |  |
| CC(=S)CN[C@@](C)(F)[C@@]12[CH-][S+]1O2 | 203 ± 4 | addition |

**O=COC(=O)CF**

| product | barrier (kJ/mol) | kind |
|---|---|---|
| O=C=CF.O=CO | 181 ± 2 | loss of formic acid |
| O=C=O.O=CCF | 224 ± 2 | loss of carbon dioxide |
| O=C1COC(F)O1 | 312 ± 2 |  |
| O=CO/C(O)=C\F | 319 ± 2 | [1,3] hydrogen shift |

**CSC(O)C#CBr**

| product | barrier (kJ/mol) | kind |
|---|---|---|
| C=S.OC=C=CBr | 167 ± 2 |  |
| CS.O=CC#CBr | 210 ± 2 | loss of methanethiol |
| CSC=C=C(O)Br | 260 ± 2 | [1,3] shift of a group |
| C#CBr.CSC=O | 278 ± 2 |  |
| CSC1O/C1=C/Br | 335 ± 2 |  |